Computed reactions, easiest found (gas phase, electronic energies; products apart; closed-shell steps only)

# C[Si@@]1(O)C=N[C@@H](CCl)C1
1. C=C1C[Si](C)(O)C=N1.Cl; barrier 60 ± 1 kcal/mol, ΔE = 15 ± 1 kcal/mol  (loss of hydrogen chloride)
2. CC(CCl)/N=C\[Si](C)=O; barrier 66 ± 1 kcal/mol, ΔE = 33 ± 1 kcal/mol
3. C[Si@@]1(O)C=NC[C@@H](Cl)C1; barrier 66 ± 1 kcal/mol, ΔE = 1 ± 1 kcal/mol
4. C.O=[Si]1C=NC(CCl)C1; barrier 69 ± 1 kcal/mol, ΔE = 39 ± 1 kcal/mol  (loss of methane)
5. C[Si@]12C[C@H](CCl)N[C@H]1O2; barrier 77 ± 1 kcal/mol, ΔE = 36 ± 1 kcal/mol
6. C[Si@@]1(O)[C]N[C@@H](CCl)C1; barrier 81 ± 1 kcal/mol, ΔE = 36 ± 1 kcal/mol  ([1,2] hydrogen shift)
# FC1=CC1S
1. C=C(F)C=S; barrier 29 ± 1 kcal/mol, ΔE = -42 ± 1 kcal/mol
2. F[C]/C=C\S; barrier 35 ± 1 kcal/mol, ΔE = 8 ± 1 kcal/mol  (ring opening)
3. FC1(S)C=C1; barrier 45 ± 1 kcal/mol, ΔE = -10 ± 1 kcal/mol  ([1,3] shift of a group)
# C=C(N)C(C)C(N)=O
1. C[C@@H]1C(=O)N[C@@]1(C)N; barrier 40 ± 1 kcal/mol, ΔE = 6 ± 1 kcal/mol
2. C=C(N)C(C)C(=N)O; barrier 48 ± 1 kcal/mol, ΔE = 13 ± 1 kcal/mol  ([1,3] hydrogen shift)
3. CC(=N)C(C)C(N)=O; barrier 65 ± 1 kcal/mol, ΔE = -4 ± 1 kcal/mol  ([1,3] hydrogen shift)
4. C=C(N)CC.N=C=O; barrier 88 ± 1 kcal/mol, ΔE = 18 ± 1 kcal/mol  (loss of isocyanic acid)
# C#C[C@@]1(N)NCO[C@H]1O
1. C#CC(N)(C=O)NCO; barrier 43 ± 1 kcal/mol, ΔE = 8 ± 1 kcal/mol
2. C#CC1=NCOC1O.N; barrier 56 ± 1 kcal/mol, ΔE = 8 ± 1 kcal/mol  (loss of ammonia)
# C=C1OC[C@@H](C)C[C@H]1C
1. C=C(C)CC(C)C(C)=O; barrier 62 ± 1 kcal/mol, ΔE = -2 ± 1 kcal/mol
2. C=C(C)CC(C)C(=C)O; barrier 78 ± 1 kcal/mol, ΔE = 9 ± 1 kcal/mol
3. C[C@@H]1CCC(=O)[C@H](C)C1; barrier 78 ± 2 kcal/mol, ΔE = -22 ± 1 kcal/mol  ([1,3] shift of a group)
4. C#C[C@H](C)C[C@H](C)CO; barrier 84 ± 1 kcal/mol, ΔE = 28 ± 1 kcal/mol
5. C=C=C(C)CC(C)CO; barrier 89 ± 1 kcal/mol, ΔE = 28 ± 1 kcal/mol
6. C[C@@H]1C[C@H]2CO[C@]1(C)C2; barrier 91 ± 1 kcal/mol, ΔE = -10 ± 1 kcal/mol
7. CC[C@@H]1CO[C][C@H](C)C1; barrier 134 ± 1 kcal/mol, ΔE = 50 ± 1 kcal/mol
# C=C1CC(=C=O)C(F)N1C
1. C=C1C/C(=C\[O-])C(F)[N+]1=C; barrier 66 ± 1 kcal/mol, ΔE = 40 ± 1 kcal/mol  ([1,5] hydrogen shift)
2. C/N=C1\CC(=O)/C(=C\F)C1; barrier 68 ± 1 kcal/mol, ΔE = -2 ± 1 kcal/mol  ([3,3] sigmatropic shift)
3. C=C1C=CC(F)N1C.[C-]#[O+]; barrier 74 ± 2 kcal/mol, ΔE = -3 ± 1 kcal/mol  (loss of carbon monoxide)
4. C=C1C=C(C=O)C(F)N1C; barrier 75 ± 1 kcal/mol, ΔE = -6 ± 1 kcal/mol  ([1,3] hydrogen shift)
# BC1CCOC1
1. [BH3-]C1C=[O+]CC1; barrier 15 ± 1 kcal/mol, ΔE = 14 ± 1 kcal/mol  ([1,3] hydrogen shift)
2. BC(=C)CCO; barrier 55 ± 1 kcal/mol, ΔE = 4 ± 1 kcal/mol
3. BC(C=C)CO; barrier 84 ± 1 kcal/mol, ΔE = 6 ± 1 kcal/mol
# CCCC/N=C(/C)NO
1. CCCC/N=C(/C)[NH2+][O-]; barrier 52 ± 1 kcal/mol, ΔE = 25 ± 1 kcal/mol  ([1,2] hydrogen shift)
2. C=N/C(C)=N/O.CCC; barrier 60 ± 1 kcal/mol, ΔE = 12 ± 1 kcal/mol
3. CCCC/N=C(\O)NC; barrier 83 ± 1 kcal/mol, ΔE = -42 ± 1 kcal/mol
4. C.CCCCN=C=NO; barrier 90 ± 1 kcal/mol, ΔE = 22 ± 1 kcal/mol  (loss of methane)
# C[C@@H]1O[C@H]2CCC(C)(C)[C@@H]12
1. C/C=C/C(C)(C)CCC=O; barrier 62 ± 1 kcal/mol, ΔE = 4 ± 1 kcal/mol
2. C[C@H](O)[C@H]1C=CCC1(C)C; barrier 67 ± 1 kcal/mol, ΔE = -5 ± 1 kcal/mol
3. C=C1O[C@@H](C)[C@@H]1C(C)(C)C; barrier 119 ± 2 kcal/mol, ΔE = 13 ± 1 kcal/mol
# NC1(O)C=CCCO1
1. NC(=O)/C=C\CCO; barrier 38 ± 1 kcal/mol, ΔE = -8 ± 1 kcal/mol
2. N.O=C1C=CCCO1; barrier 40 ± 1 kcal/mol, ΔE = -1 ± 1 kcal/mol  (loss of ammonia)
3. N=C1C=CCCO1.O; barrier 46 ± 1 kcal/mol, ΔE = 8 ± 1 kcal/mol  (loss of water)
4. N=C(O)/C=C\CCO; barrier 51 ± 1 kcal/mol, ΔE = 6 ± 1 kcal/mol
5. NC1=CC=CCO1.O; barrier 54 ± 1 kcal/mol, ΔE = 14 ± 1 kcal/mol  (loss of water)
6. C=CCCOC(N)=O; barrier 68 ± 1 kcal/mol, ΔE = -11 ± 1 kcal/mol
# O=C1O[C@@](O)(S)C[C@@H]1Br
1. O=C(S)CC(Br)C(=O)O; barrier 39 ± 1 kcal/mol, ΔE = -8 ± 1 kcal/mol
2. O=C(O)C(Br)CC(O)=S; barrier 41 ± 1 kcal/mol, ΔE = -5 ± 1 kcal/mol
3. O.O=C1OC(=S)CC1Br; barrier 42 ± 1 kcal/mol, ΔE = 10 ± 1 kcal/mol  (loss of water)
# COCC1CCSC1
1. C=C1CCSC1.CO; barrier 76 ± 1 kcal/mol, ΔE = 17 ± 1 kcal/mol  (loss of methanol)